Easiest reactions found, calculated (gas phase, electronic energies; relative to separate molecules; products apart, ions in contact; from a machine-learned potential)

From BC(C)(N)CNC
→ CNC[BH2-]C(C)=[NH2+]: barrier 7.8 ± 0.5 kcal/mol, ΔE -12.8 ± 0.5 kcal/mol  ([1,2] shift of a group)


From BrC/C=C/CBr.OC[C@H]1C[C@@H]1F
→ F[C@H]1C[C@@H]1CO[C@H](CBr)CCBr: barrier 52.3 ± 0.8 kcal/mol, ΔE -18.0 ± 0.8 kcal/mol  (addition)
→ F[C@H]1C[C@@H]1CO[C@@H](CBr)CCBr: barrier 54.2 ± 0.8 kcal/mol, ΔE -16.6 ± 0.8 kcal/mol  (addition)
→ O[C@H]([C@H](CBr)CCBr)[C@H]1C[C@@H]1F: barrier 80.3 ± 0.8 kcal/mol, ΔE -26.9 ± 0.8 kcal/mol  (addition)
→ OC[C@H]1C[C@@]1(F)[C@@H](CBr)CCBr: barrier 86.8 ± 0.9 kcal/mol, ΔE -26.3 ± 0.8 kcal/mol  (addition)


From O=C/C(S)=N/O.O=C=C(Cl)C=S
→ O=C(O[C@H]1S/C1=N\O)[C@H](Cl)C=S: barrier 35.9 ± 0.9 kcal/mol, ΔE -5.9 ± 0.8 kcal/mol
→ O=C[C@](S)(N=O)C(=O)[C@@H](Cl)C=S: barrier 41.9 ± 0.8 kcal/mol, ΔE 6.2 ± 0.8 kcal/mol  (addition)
→ O=C/C(Cl)=C/[S-].O=CC(=[SH+])N=O: barrier 52.9 ± 2.2 kcal/mol, ΔE 34.4 ± 2.2 kcal/mol  (hydrogen transfer between molecules)


From CC(Cl)/C=C\CS
→ C/C=C\C1CS1.Cl: barrier 37.5 ± 0.5 kcal/mol, ΔE 14.4 ± 0.5 kcal/mol  (loss of hydrogen chloride)
→ C/C=C/C=C/S.Cl: barrier 41.8 ± 0.5 kcal/mol, ΔE 13.0 ± 0.5 kcal/mol  (loss of hydrogen chloride)
→ C/C=C\C(Cl)CS: barrier 51.9 ± 0.5 kcal/mol, ΔE 0.4 ± 0.5 kcal/mol  ([1,3] shift of a group)
→ C[C@H](Cl)C[C@@H]1CS1: barrier 58.9 ± 0.5 kcal/mol, ΔE -5.9 ± 0.5 kcal/mol
→ SC/C=C\CCCl: barrier 68.3 ± 0.5 kcal/mol, ΔE 1.3 ± 0.5 kcal/mol


From C[C@](F)(Br)[C@H](NC=O)N1CC1
→ C[C@](F)(Br)[C@H](/N=C\[O-])[NH+]1CC1: barrier 43.9 ± 0.8 kcal/mol, ΔE 34.2 ± 0.8 kcal/mol  ([1,3] hydrogen shift)
→ C=[N+]([CH2-])[C@@H](NC=O)[C@@](C)(F)Br: barrier 49.3 ± 0.8 kcal/mol, ΔE 27.5 ± 0.8 kcal/mol  (ring opening)
→ C[C@](F)(Br)[C@H](/N=C/O)N1CC1: barrier 50.2 ± 0.8 kcal/mol, ΔE 13.4 ± 0.8 kcal/mol  ([1,3] hydrogen shift)
→ C=C(Br)C(NC=O)N1CC1.F: barrier 61.9 ± 0.8 kcal/mol, ΔE 16.8 ± 0.8 kcal/mol  (loss of hydrogen fluoride)
→ Br.C/C(F)=C(\NC=O)N1CC1: barrier 61.9 ± 0.8 kcal/mol, ΔE 22.9 ± 0.8 kcal/mol  (loss of hydrogen bromide)


From CCCNC(=O)C(C)F
→ CCC/N=C(/O)C(C)F: barrier 55.0 ± 0.6 kcal/mol, ΔE 18.2 ± 0.6 kcal/mol  ([1,3] hydrogen shift)
→ C=CC(=O)NCCC.F: barrier 60.9 ± 0.6 kcal/mol, ΔE 16.2 ± 0.6 kcal/mol  (loss of hydrogen fluoride)
→ CCCN/C(O)=C(/C)F: barrier 71.4 ± 0.6 kcal/mol, ΔE 29.9 ± 0.6 kcal/mol  ([1,3] hydrogen shift)
→ CCC[NH2+]/C([O-])=C(/C)F: barrier 86.1 ± 0.6 kcal/mol, ΔE 46.3 ± 0.6 kcal/mol  ([1,3] hydrogen shift)
→ C=CC.CC(F)C(N)=O: barrier 87.6 ± 0.6 kcal/mol, ΔE 20.0 ± 0.6 kcal/mol  (loss of propene)
→ CCCN=C=O.CCF: barrier 95.1 ± 0.6 kcal/mol, ΔE 20.7 ± 0.6 kcal/mol


From C#CCC12CN1CCO2
→ C#CCC1=[N+]([CH2-])CCO1: barrier 46.0 ± 0.6 kcal/mol, ΔE 26.1 ± 0.6 kcal/mol  (ring opening)
→ C=C=CCC1=NCCO1: barrier 52.3 ± 0.7 kcal/mol, ΔE -28.9 ± 0.6 kcal/mol
→ C#CCC1(C)N=CCO1: barrier 62.9 ± 0.7 kcal/mol, ΔE -24.6 ± 0.6 kcal/mol
→ C#C/C=C1/CNCCO1: barrier 67.0 ± 0.6 kcal/mol, ΔE -12.1 ± 0.6 kcal/mol
→ C#C/C=C1\CNCCO1: barrier 67.9 ± 0.6 kcal/mol, ΔE -12.9 ± 0.6 kcal/mol
→ C#C/C=C1\CN1CCO: barrier 72.9 ± 0.6 kcal/mol, ΔE 18.2 ± 0.6 kcal/mol
→ C#CCC1=CN1CCO: barrier 80.7 ± 0.6 kcal/mol, ΔE 50.5 ± 0.6 kcal/mol


From CC1=C(C)C1O
→ C/C=C(\C)C=O: barrier 38.6 ± 0.2 kcal/mol, ΔE -38.5 ± 0.2 kcal/mol
→ CC1=CC1(C)O: barrier 54.5 ± 0.3 kcal/mol, ΔE 1.1 ± 0.2 kcal/mol  ([1,3] shift of a group)
→ C=C1C=C1C.O: barrier 62.8 ± 0.2 kcal/mol, ΔE 21.5 ± 0.2 kcal/mol  (loss of water)
→ C=C1C(=C)C1O.[H][H]: barrier 72.8 ± 0.2 kcal/mol, ΔE 43.7 ± 0.2 kcal/mol  (loss of hydrogen)
→ C/C=C(/C)C=O: barrier 76.5 ± 0.3 kcal/mol, ΔE -36.0 ± 0.2 kcal/mol
→ C=C1C(C)=C1O.[H][H]: barrier 83.3 ± 0.2 kcal/mol, ΔE 40.9 ± 0.2 kcal/mol  (loss of hydrogen)